Loss of ethanol, calculated barrier and reaction energy (gas phase, electronic energies; products apart; closed-shell steps only; machine-learned potential)

barrier, reaction energy in kcal/mol
CCOC1(C)CN1>>C=C1CN1.CCO  78.7 ± 0.5  30.9 ± 0.5
CCOC(OC)N(N)C[SiH3]>>CCO.COC[SiH2]CN=N  93.1 ± 0.7  14.9 ± 0.7
CCOC(O)OC>>CCO.COC=O  40.5 ± 0.3  1.5 ± 0.3
CCOC1(C)CN1>>CC1=CN1.CCO  83.2 ± 0.5  57.0 ± 0.5
CCOC(S)CO>>CCO.O/C=C/S  76.6 ± 0.5  16.9 ± 0.5
CCOC(S)CO>>CCO.OCC=S  38.2 ± 0.5  17.4 ± 0.5
CCOC(C)=C=CN>>CC#CC=N.CCO  50.0 ± 0.6  16.9 ± 0.6
CCOC1(C)CN1>>CC1=NC1.CCO  63.1 ± 0.5  22.7 ± 0.5
CCOC(C)=C=CN>>C=C=C=CN.CCO  76.8 ± 0.7  27.8 ± 0.6
CCOC(N)(CC)OCF>>CCC(=N)OCF.CCO  51.0 ± 0.7  13.2 ± 0.7